Computed reactions and barriers (electronic energies, gas phase; products apart; ±0.6 kcal/mol)

C/[CH:1]=C(\Cl)[C:2](C)(C)[S:3][CH3:4] → C[CH2:1]C(Cl)=[C:2](C)C.[S:3]=[CH2:4] (fragmentation): broken C2-S3, C4-H5; formed C1-H5; activation energy 42.4 kcal/mol, energy change 26.2 kcal/mol

CC(C)(S[CH3:3])/[C:2](Cl)=[CH:1]/C → CC1(C)S[CH2:3][C@@H:1](C)[C@@H:2]1Cl (rearrangement): broken C3-H4; formed C1-C3, C2-H4; activation energy 94.6 kcal/mol, energy change -20.4 kcal/mol